Calculated barriers for different R in [R]C=C=O with silane (addition) (electronic energies, gas phase; relative to separate molecules; lowest routes found; ±0.5 kcal/mol)

R = fluoro: O=C=CF.[SiH4] → F/C=C/O[SiH3]

| R | barrier relative to R = H (kcal/mol) | reaction energy (kcal/mol) |
|---|---|---|
| fluoro | -11 | -54 |
| cyanomethyl | -3 | -45 |
| isopropenyl | -1 | -42 |
| chloro | -8 | -48 |
| carboxy | -2 | -41 |
| allyl | -1 | -42 |
| H | 0 | -41 |
| methyl | -3 | -43 |
| ethynyl | -6 | -44 |
| 2-furyl | -5 | -43 |
(R = H: 33 kcal/mol)